Calculated relative energies of isomers, kJ/mol (electronic energies, gas phase; best shapes found; ±2 kJ/mol)

isomer,energy
C/C(C=N)=C(\N)CO,0
CC(=C/N)/C(N)=C\O,15
CC(C=N)C(=N)CO,15
C[C@@]1(C=N)N[C@H]1CO,75